Lowest calculated barriers found (gas phase, electronic energies; reactants and products apart; closed-shell steps only; ±0.5 kcal/mol)

CC#COC1=C(Cl)CSC1

| product | barrier (kcal/mol) | reaction energy (kcal/mol) | kind |
|---|---|---|---|
| C=C(Cl)C(C=S)OC#CC | 65 | 20 |  |

NC[C@H](N)[C@@H](O)P

| product | barrier (kcal/mol) | reaction energy (kcal/mol) | kind |
|---|---|---|---|
| NCC(N)C=P.O | 55 | 10 | loss of water |
| NC/C=C\O.NP | 61 | 8 |  |
| N[C-](C[NH3+])C(O)P | 67 | 61 | [1,3] hydrogen shift |
| C=C(N)C(O)P.N | 67 | 9 | loss of ammonia |
| NCC(N)C=[PH2]O | 68 | 6 | [1,2] shift of a group |
| NC/C(N)=C\P.O | 73 | 2 | loss of water |

CN[C@H]1CN(NC)[C@H]1S

| product | barrier (kcal/mol) | reaction energy (kcal/mol) | kind |
|---|---|---|---|
| CNC1C[NH+](NC)C1[S-] | 32 | 13 | [1,3] hydrogen shift |

C#C/N=C1\CO1.N=C(N)C=C=O

| product | barrier (kcal/mol) | reaction energy (kcal/mol) | kind |
|---|---|---|---|
| C#CN1C(=O)C=C(N)NC12CO2 | 9 | -50 | [4+2] cycloaddition |
| N=C(N)[C@H]1C(=O)C=C=N[C@@]12CO2 | 22 | -35 | [4+2] cycloaddition |